Computed reactions and their energies (gas phase, electronic energies; products apart; ±0.02 eV)

S[C@@H]1C[C@H](Br)CN1
  [S-][C@@H]1C[C@H](Br)C[NH2+]1   ΔE 0.87 eV  ([1,3] hydrogen shift)
  BrC1CC=NC1.S   ΔE 0.54 eV  (loss of hydrogen sulfide)
  BrC1C=CNC1.S   ΔE 0.70 eV  (loss of hydrogen sulfide)
  Br.SC1C=CCN1   ΔE 0.84 eV  (loss of hydrogen bromide)
  S[C@@H]1CC[C@H](Br)N1   ΔE -0.24 eV
  Br.SC1CC=CN1   ΔE 0.73 eV  (loss of hydrogen bromide)
  S[C@H]1NCC[C@H]1Br   ΔE 0.05 eV